Calculated reactions, lowest barriers found (electronic energies, gas phase; products apart; machine-learned potential, ±0.02 eV)

From CC12COCC[BH-]1[NH2+]2
→ CC1COCCB1N: energy change -1.54 eV   Ea = 1.83 eV
→ CC1(BN)CCOC1: energy change -1.10 eV   Ea = 1.91 eV
→ C=C.CC1(CO)BN1: energy change 1.81 eV   Ea = 2.45 eV
→ C=C[BH-]1[NH2+]C1(C)CO: energy change 0.45 eV   Ea = 3.32 eV